Computed reactions, easiest found (gas phase, no zero-point energy; reactants and products apart)

BNSC(N)C(C)=C=N

| product | barrier (kcal/mol) | reaction energy (kcal/mol) | kind |
|---|---|---|---|
| C[C@@]1(C=N)BNS[C@@H]1N | 25.9 ± 0.6 | -27.5 ± 0.6 |  |
| BNS.C/C(C#N)=C/N | 34.8 ± 0.6 | -8.8 ± 0.6 |  |
| BNS.CC(=C=N)C=N | 37.2 ± 0.7 | +18.1 ± 0.6 |  |
| BN=S.C/C(C=N)=C\N | 46.3 ± 0.6 | +27.5 ± 2.1 |  |
| BNSC=N.CC#CN | 51.8 ± 0.6 | +31.4 ± 0.6 |  |
| BNS[C@@H](N)[C@@]1(C)C=N1 | 65.1 ± 0.6 | +14.9 ± 0.6 |  |

* * *

C/C=C1/CC(N)P1

| product | barrier (kcal/mol) | reaction energy (kcal/mol) | kind |
|---|---|---|---|
| CCC(=P)CC=N | 39.4 ± 0.5 | -0.6 ± 0.5 |  |
| C/C=C1/CC([NH3+])[P-]1 | 42.9 ± 0.5 | +34.2 ± 0.5 | [1,3] hydrogen shift |
| CCC1=PC(N)C1 | 55.2 ± 0.5 | -1.9 ± 0.5 |  |

* * *

C=C1COC=N1.CCSCN

| product | barrier (kcal/mol) | reaction energy (kcal/mol) | kind |
|---|---|---|---|
| CCS[C@@H](N)[C@@]1(C)COC=N1 | 49.0 ± 2.1 | -25.1 ± 0.8 | addition |
| CCSCNC1(C)COC=N1 | 52.7 ± 0.8 | -21.9 ± 0.8 | addition |
| CCSCNC1N=C(C)CO1 | 53.5 ± 0.8 | -19.5 ± 0.8 | addition |
| C=C1COCN1C(C)SCN | 58.8 ± 2.1 | -5.9 ± 0.8 | addition |